Easiest reactions found, calculated (gas phase, electronic energies; relative to separate molecules; from a machine-learned potential)

Start: BrC1CC[SiH2]1

| product | barrier (kJ/mol) | reaction energy (kJ/mol) |
|---|---|---|
| Br[SiH2]C1CC1 | 208 ± 1 | -107 ± 2 |
| Br[SiH]1CCC1 | 215 ± 2 | -155 ± 2 |
| BrC1C[SiH2]C1 | 264 ± 1 | -14 ± 1 |
| BrCC1C[SiH2]1 | 271 ± 9 | 51 ± 1 |
| C=C[SiH2]CBr | 324 ± 9 | -5 ± 1 |

---

Start: CNOC#CBr.Cc1coc(O)c1

| product | barrier (kJ/mol) | reaction energy (kJ/mol) |
|---|---|---|
| C=C1C=C(O)OC1/C(=C/Br)ONC | 117 ± 4 | -193 ± 4 |
| C[NH+]1O/C(=[C-]/Br)C2(C)C=C(O)OC12 | 145 ± 4 | 37 ± 4 |